Computed reactions, easiest found (electronic energies, gas phase; reactants and products apart; closed-shell steps only)

From C/C=C/C(=O)CC(C)F
1. C/C=C/C(=O)/C=C/C.F; Ea = 238 ± 3 kJ/mol, ΔE = 57 ± 3 kJ/mol
2. C=CCC(=O)/C=C/C.F; Ea = 260 ± 3 kJ/mol, ΔE = 75 ± 3 kJ/mol
3. C/C=C/C(O)=C\C(C)F; Ea = 274 ± 3 kJ/mol, ΔE = 52 ± 3 kJ/mol
4. CC=C=C(O)CC(C)F; Ea = 299 ± 3 kJ/mol, ΔE = 112 ± 3 kJ/mol

* * *

From C#C/C(P)=C/C.C/C(N)=C(\N)O
1. C=C(/C(P)=C/C)C(C)(N)C(N)=O; Ea = 86 ± 4 kJ/mol, ΔE = -232 ± 4 kJ/mol
2. C=C(/C(P)=C/C)C(N)(O)C(C)=N; Ea = 107 ± 4 kJ/mol, ΔE = -153 ± 4 kJ/mol
3. C#C[C@H](P)[C@@H](C)N/C(C)=C(/N)O; Ea = 205 ± 4 kJ/mol, ΔE = -62 ± 4 kJ/mol

* * *

From CCSC(=C=NO)C=O
1. C=C.O=CC(=S)/C=N/O; Ea = 180 ± 3 kJ/mol, ΔE = 54 ± 3 kJ/mol
2. C=C.O=CC(=S)/C=N\O; Ea = 189 ± 3 kJ/mol, ΔE = 63 ± 3 kJ/mol
3. O/C=C1/SCC/C1=N\O; Ea = 269 ± 3 kJ/mol, ΔE = -147 ± 3 kJ/mol

* * *

From COCC(O)(F)OC
1. COCC(=O)OC.F; Ea = 143 ± 2 kJ/mol, ΔE = 3 ± 2 kJ/mol
2. CO/C=C(\O)OC.F; Ea = 187 ± 2 kJ/mol, ΔE = 123 ± 2 kJ/mol
3. CO.COCC(=O)F; Ea = 194 ± 2 kJ/mol, ΔE = 46 ± 2 kJ/mol
4. CF.COCC(=O)O; Ea = 316 ± 2 kJ/mol, ΔE = 18 ± 2 kJ/mol
5. CO/C=C(\F)OC.O; Ea = 343 ± 3 kJ/mol, ΔE = 138 ± 2 kJ/mol
6. COC.COC(=O)F; Ea = 374 ± 2 kJ/mol, ΔE = 22 ± 2 kJ/mol

* * *

From CN(CF)SN.C[SiH]1CNC1
1. CN(CF)[SiH](C)CNCSN; Ea = 172 ± 3 kJ/mol, ΔE = -180 ± 3 kJ/mol

* * *

From C=C=CC(C)F
1. C=C=CC=C.F; Ea = 245 ± 2 kJ/mol, ΔE = 52 ± 2 kJ/mol
2. C=C(F)/C=C/C; Ea = 250 ± 2 kJ/mol, ΔE = -66 ± 2 kJ/mol
3. C#CC.C=CF; Ea = 262 ± 2 kJ/mol, ΔE = 112 ± 2 kJ/mol
4. C#C/C=C/C.F; Ea = 266 ± 2 kJ/mol, ΔE = 52 ± 2 kJ/mol
5. C#C/C=C\C.F; Ea = 277 ± 2 kJ/mol, ΔE = 50 ± 2 kJ/mol
6. C=C=C=CC.F; Ea = 292 ± 2 kJ/mol, ΔE = 89 ± 2 kJ/mol
7. C=C1[C@H](C)[C@H]1F; Ea = 302 ± 2 kJ/mol, ΔE = 47 ± 2 kJ/mol